Computed reactions and their energies (electronic energies, gas phase; relative to the pair in contact; products in contact; machine-learned potential, ±3 kJ/mol)

reactant: C[Si](C)(C)CC#N.O=[N+]=O
product: C[Si](C)(C)CC#[N+][O-].N#[O+]
reaction energy: 26 kJ/mol

* * *

reactant: CC(C)CC#N.C[O-]
product: CC(C)[CH-]C#N.CO
reaction energy: -2 kJ/mol

reactant: CC(C)CC#N.C[O-]
product: C.C=CCC#N.C[O-]
reaction energy: 85 kJ/mol

reactant: CC(C)CC#N.C[O-]
product: COC(C)C.[CH2-]C#N
reaction energy: 49 kJ/mol

* * *

reactant: N#CCOC(F)(F)F.[C-]#N
product: C#N.N#C[CH-]OC(F)(F)F
reaction energy: 41 kJ/mol

reactant: N#CCOC(F)(F)F.[C-]#N
product: N#CCC#N.[O-]C(F)(F)F
reaction energy: -171 kJ/mol

reactant: N#CCOC(F)(F)F.[C-]#N
product: N#C/N=[C-]\COC(F)(F)F
reaction energy: 115 kJ/mol

* * *

reactant: CS(=O)(=O)CC#N.[C-]#N
product: C#N.CS(=O)([O-])=CC#N
reaction energy: 1 kJ/mol

reactant: CS(=O)(=O)CC#N.[C-]#N
product: C#N.C=S(=O)([O-])CC#N
reaction energy: 66 kJ/mol

reactant: CS(=O)(=O)CC#N.[C-]#N
product: CS(=O)[O-].N#CCC#N
reaction energy: -45 kJ/mol

reactant: CS(=O)(=O)CC#N.[C-]#N
product: CS(=O)([O-])(C#N)CC#N
reaction energy: 154 kJ/mol

reactant: CS(=O)(=O)CC#N.[C-]#N
product: CS(=O)(=O)C/[C-]=N\C#N
reaction energy: 133 kJ/mol

* * *

reactant: Cc1ccc(CC#N)cc1.[C-]#N
product: C#N.Cc1ccc([CH-]C#N)cc1
reaction energy: 25 kJ/mol

reactant: Cc1ccc(CC#N)cc1.[C-]#N
product: CC1=CC(C#N)C(CC#N)=C[CH-]1
reaction energy: 108 kJ/mol

* * *

reactant: N#CCc1ccc(Cl)cc1.[CH2-]C#N
product: CC#N.N#C[CH-]c1ccc(Cl)cc1
reaction energy: -73 kJ/mol

reactant: N#CCc1ccc(Cl)cc1.[CH2-]C#N
product: N#CCC1(CC#N)C=C[C-](Cl)C=C1
reaction energy: 21 kJ/mol

reactant: N#CCc1ccc(Cl)cc1.[CH2-]C#N
product: N#CCC1=C[CH-]C(Cl)=CC1CC#N
reaction energy: 18 kJ/mol

reactant: N#CCc1ccc(Cl)cc1.[CH2-]C#N
product: N#CCCc1ccc(Cl)cc1.[C-]#N
reaction energy: -75 kJ/mol

reactant: N#CCc1ccc(Cl)cc1.[CH2-]C#N
product: C#C[N-][C@H]1C=C(CC#N)C=C[C@@H]1Cl
reaction energy: 213 kJ/mol